Lowest calculated barriers found (gas phase, electronic energies; products apart; closed-shell steps only; machine-learned potential, ±0.03 eV)

**S=C1OC2(C#CCl)CN12**
1. O=C(C#CCl)CN=C=S; ΔE = -1.94 eV; barrier 0.52 eV
2. ClC#CC1=NC1.O=C=S; ΔE = -0.90 eV; barrier 1.52 eV


**C/C([O-])=C\C(=O)CF**
1. CC(=O)C/C([O-])=C/F; ΔE = 0.84 eV; barrier 2.78 eV
2. CC(O)=C=C([O-])CF; ΔE = 1.83 eV; barrier 2.94 eV
3. C=C([O-])CC(=O)CF; ΔE = 0.82 eV; barrier 2.96 eV
4. CC(=O)/C([O-])=C/CF; ΔE = 0.49 eV; barrier 5.37 eV


**C[C@H]1/C(=C(\O)CN)O[C@@H]1N**
1. C[C@H](C=N)C(=O)[C@@H](O)CN; ΔE = -0.74 eV; barrier 1.42 eV
2. CC(C=N)/C(O)=C(\O)CN; ΔE = -0.40 eV; barrier 1.46 eV